Lowest calculated barriers found (gas phase, electronic energies; products apart; from a machine-learned potential, ±0.02 eV)

O=C=C1PNC1O
- O=C=CPNC=O: barrier 1.66 eV; ΔE -1.21 eV
- NPC(=C=O)C=O: barrier 1.81 eV; ΔE -0.97 eV
- O=CC1=PNC1O: barrier 2.13 eV; ΔE -0.14 eV
- N=P.O=C=C=CO: barrier 2.16 eV; ΔE +1.55 eV
- O.O=C=C1C2N=[PH]12: barrier 2.43 eV; ΔE +0.59 eV
C=C(NSC)C1(Br)SP1N
- C=S.CC(=N)C1(Br)SP1N: barrier 1.74 eV; ΔE +0.57 eV
- CSNC1=C(Br)SP(N)C1: barrier 1.96 eV; ΔE -0.63 eV
- C=C1[C-](Br)SP(N)[NH+]1SC: barrier 2.16 eV; ΔE +1.68 eV
- C=C(N)C1(Br)SP1N.C=S: barrier 2.62 eV; ΔE +0.75 eV